Calculated reactions (electronic energies, gas phase; relative to separate molecules; machine-learned potential)

C=C1CPC1C.CN=C1CCC1
* C=NC1([C@@]2(C)CP[C@H]2C)CCC1, barrier 163 ± 4 kJ/mol

---

C#CC(=S)C(=O)Cl
* C#CC1(Cl)SC1=O, barrier 153 ± 2 kJ/mol
* O=C1SC1=C=CCl, barrier 191 ± 2 kJ/mol
* C#C[C@@]12O[C@]1(Cl)S2, barrier 265 ± 2 kJ/mol
* ClC12OC=C=C1S2, barrier 287 ± 2 kJ/mol

---

CCC1=C2[CH-][NH+]21
* CCC#CC=N, barrier 35 ± 2 kJ/mol
* C#CC(=N)CC, barrier 37 ± 2 kJ/mol

---

CN(C)C#CC1=COSO1
* CN(C)C#C/C(C=O)=[O+]/[S-], barrier 85 ± 9 kJ/mol

---

CCC/C(OC)=C(/N)NC
* CCCC(OC)/C(N)=N/C, barrier 219 ± 3 kJ/mol
* C=C(OC)/C(N)=N/C.CC, barrier 276 ± 3 kJ/mol
* CCC=C=C(N)NC.CO, barrier 328 ± 3 kJ/mol

---

N=C(O)C1CC(=O)O1
* NC(=O)C1CC(=O)O1, barrier 170 ± 2 kJ/mol
* C=CC(=N)O.O=C=O, barrier 192 ± 2 kJ/mol
* N=C1OC(=O)CC1O, barrier 216 ± 2 kJ/mol
* C=C=O.N=C(O)C=O, barrier 222 ± 2 kJ/mol
* N#CC1CC(=O)O1.O, barrier 285 ± 2 kJ/mol
* CC1OC(=O)OC1=N, barrier 351 ± 2 kJ/mol
* N=C(O)C1C=C(O)O1, barrier 391 ± 2 kJ/mol